Lowest calculated barriers found (electronic energies, gas phase; products apart; ±0.6 kcal/mol)

CC[C@@]1(C)N[C@H](F)S1
1. CC/C(C)=[NH+]\C(F)[S-]; energy change 16.3 kcal/mol, activation energy 29.6 kcal/mol  (ring opening)
2. CC/C(C)=[NH+]/C(F)[S-]; energy change 16.6 kcal/mol, activation energy 32.1 kcal/mol  (ring opening)
3. CCC(C)([S-])/[NH+]=C/F; energy change 26.5 kcal/mol, activation energy 35.8 kcal/mol  (ring opening)
4. CCC1(C)N=CS1.F; energy change 7.6 kcal/mol, activation energy 37.1 kcal/mol  (loss of hydrogen fluoride)


C=CN(N)C(C)(O)S
1. C=C[N-][NH3+].CC(=O)S; energy change 36.9 kcal/mol, activation energy 30.3 kcal/mol
2. C=CN(N)C(C)=O.S; energy change -3.5 kcal/mol, activation energy 32.3 kcal/mol  (loss of hydrogen sulfide)
3. C/C=N\N.CC(O)=S; energy change -0.2 kcal/mol, activation energy 35.3 kcal/mol
4. C/C=N\N.C=C(O)S; energy change 17.1 kcal/mol, activation energy 57.3 kcal/mol